Computed reactions and their energies (gas phase, electronic energies; reactants and products apart; from a machine-learned potential, ±0.6 kcal/mol)

C[NH:3]C.N=C[C:1]#[N:2] → C[N:3](C)[C:1](C=N)=[NH:2] (addition): broken N3-H4; formed C1-N3, N2-H4; reaction energy -18.0 kcal/mol

C[NH:2]C.N=CC#[CH:1] → C[NH+:2](C)[CH:1]=C=C[NH-] (addition): formed C1-N2; reaction energy 17.6 kcal/mol

C[NH:3]C.N#CC[CH:1]=[NH:2] → C[N:3](C)[CH:1](CC#N)[NH2:2] (addition): broken N3-H4; formed C1-N3, N2-H4; reaction energy -19.3 kcal/mol

C[NH:4]C.N=[CH:1][CH2:2]C#[N:3] → C(=[CH2:2])=[NH:3].C[N:4](C)[CH:1]=N (exchange): broken C1-C2, N4-H5; formed C1-N4, N3-H5; reaction energy 14.7 kcal/mol

C[NH:3]C.N=CC[C:1]#[N:2] → C[N:3](C)[C:1](CC=N)=[NH:2] (addition): broken N3-H4; formed C1-N3, N2-H4; reaction energy -14.1 kcal/mol